Calculated barriers (gas phase, no zero-point energy; ±3 kJ/mol)

C=C(F)/C(=C\O)OCCl
→ C/C(F)=C(\C=O)OCCl: activation energy 101 kJ/mol
→ OC1CC(F)=C1OCCl: activation energy 208 kJ/mol
→ CC(F)=C=CO.O=CCl: activation energy 235 kJ/mol
→ C/C(F)=C(/C=O)OCCl: activation energy 244 kJ/mol
→ C=C(F)C#CO.OCCl: activation energy 332 kJ/mol